Computed reactions, easiest found (electronic energies, gas phase; relative to separate molecules; ±0.9 kcal/mol)

{
 "reactant": "CC(=O)O.CN(C)/C=C\\C#N",
 "reactions_kcal_mol": [
  {
   "product": "CC(=O)OC(CC#N)N(C)C",
   "barrier": 16.4,
   "reaction_energy": -10.7,
   "type": "addition"
  },
  {
   "product": "C=C(O)OC(CC#N)N(C)C",
   "barrier": 43.2,
   "reaction_energy": 16.2,
   "type": "addition"
  },
  {
   "product": "C=C(O)OC(C#N)CN(C)C",
   "barrier": 63.9,
   "reaction_energy": 25.9,
   "type": "addition"
  },
  {
   "product": "C/N=C\\[C@@H](C#N)[C@@](C)(O)OC",
   "barrier": 103.8,
   "reaction_energy": 13.7
  }
 ]
}

{
 "reactant": "CC(=O)O.CN(C)/C=C/C1CCC1",
 "reactions_kcal_mol": [
  {
   "product": "CC(=O)OC(CC1CCC1)N(C)C",
   "barrier": 12.4,
   "reaction_energy": -14.9,
   "type": "addition"
  },
  {
   "product": "C=C(O)OC(CC1CCC1)N(C)C",
   "barrier": 36.4,
   "reaction_energy": 12.8,
   "type": "addition"
  },
  {
   "product": "CN(C)C(C=C1CCC1)C(C)(O)O",
   "barrier": 51.0,
   "reaction_energy": 7.4,
   "type": "addition"
  },
  {
   "product": "CCC/C=C/C(CC(=O)O)N(C)C",
   "barrier": 63.0,
   "reaction_energy": -21.6
  }
 ]
}